[1,3] shift of a group, calculated barrier and reaction energy (gas phase, no zero-point energy; closed-shell steps only)

(barrier, reaction energy; kcal/mol)
C[C@@]1([C@H]2NO2)OC1=S | C[C@]1([C@H]2NO2)SC1=O | 20 ± 1 | -17 ± 1
N#COC(F)(F)F | O=C=NC(F)(F)F | 79 ± 1 | -28 ± 1
O=C=C(Cl)C12CN1C2 | O=C1CN2CC2=C1Cl | 49 ± 1 | -11 ± 1
N/C=C(\CF)C(=S)Cl | C=C(C(=S)Cl)C(N)F | 53 ± 1 | +5 ± 1
N/C=C(\CF)C(=S)Cl | NC(Cl)C(=C=S)CF | 34 ± 1 | +14 ± 1
NC(=C=S)OCCCl | NC(=O)C(=S)CCCl | 47 ± 2 | -50 ± 1
O=C1NC1C=S | O=c1ccs[nH]1 | 33 ± 2 | -42 ± 1
CPC(=O)C(O)O | COC(=P)C(O)O | 82 ± 1 | +20 ± 1